Calculated barriers (gas phase, electronic energies; relative to separate molecules; machine-learned potential)

Start: N/C=C/C(S)(Br)ON
→ NO/C(S)=C/C=[NH2+].[Br-]: activation energy 5.9 ± 0.6 kcal/mol
Start: C=C1CCPC1.C=CC1(Br)CO1
→ BrC1(CCCC2=CCPC2)CO1: activation energy 28.5 ± 0.8 kcal/mol
→ C[C@H](CC1=CCPC1)[C@@]1(Br)CO1: activation energy 31.0 ± 0.8 kcal/mol
→ C[C@H](CC1=CPCC1)[C@@]1(Br)CO1: activation energy 31.1 ± 0.8 kcal/mol
→ BrC1=CCC2(CCPC2)COC1: activation energy 49.6 ± 0.9 kcal/mol
→ Br[C@]12CO[C@@]3(CCPC3)C[C@H]1C2: activation energy 70.4 ± 0.8 kcal/mol
Start: CC1=CON1F
→ C/C(C=O)=N\F: activation energy 9.6 ± 0.4 kcal/mol
→ CC1=NOC1F: activation energy 38.5 ± 0.4 kcal/mol